Calculated reactions, lowest barriers found (gas phase, electronic energies; products apart; closed-shell steps only)

product, barrier, reaction energy (kcal/mol)

# C/C(Br)=C(\C)C/C=C\P
C[C@@H](Br)[C@]1(C)C[C@@H]1C=P	33 ± 1	+3 ± 1
C/C(Br)=C1/CCC(P)C1	64 ± 2	-18 ± 1
C/C(Br)=C(\C)CCC=P	65 ± 1	-1 ± 1  ([1,3] hydrogen shift)
C[C@@H](Br)[C@]1(C)CC=CP1	72 ± 1	-21 ± 1

# CC[C@@H](CF)C[C@H](C)Cl
C/C=C\C(CC)CF.Cl	55 ± 1	+20 ± 1  (loss of hydrogen chloride)
C=CCC(CC)CF.Cl	56 ± 1	+23 ± 1  (loss of hydrogen chloride)
C/C=C/C(CC)CF.Cl	58 ± 1	+20 ± 1  (loss of hydrogen chloride)
C=C(CC)CC(C)Cl.F	64 ± 1	+11 ± 1  (loss of hydrogen fluoride)
CC[C@@H](CF)[C@H](C)CCl	81 ± 1	+5 ± 1
CC[C@@](C)(F)C[C@H](C)Cl	82 ± 1	-6 ± 1
CC[C@H]1CC[C@H](Cl)C1.F	92 ± 1	-2 ± 1  (loss of hydrogen fluoride)

# COC(C)C(=O)OCN
C=N.COC(C)C(=O)O	30 ± 1	+20 ± 1
C=O.COC(C)C(N)=O	47 ± 1	+16 ± 1  (loss of formaldehyde)
C=CC(=O)OCN.CO	74 ± 1	+16 ± 1  (loss of methanol)
CO/C(C)=C(/O)OCN	81 ± 1	+30 ± 1  ([1,3] hydrogen shift)
COC(C)=C=O.NCO	85 ± 1	+51 ± 1

# C[C@@]1(N)O[C@@]1(C)NCCl
C/C(=N\CCl)C(C)(N)O	29 ± 1	-12 ± 1